Addition: 8 computed examples (gas phase, no zero-point energy; relative to separate molecules; closed-shell steps only; machine-learned potential, ±0.8 kcal/mol)

(reaction energy; kcal/mol)
N/N=C(/N)CCl.O=C1CC2ON12>>N=N[C@@](N)(CCl)[C@]1(O)C[C@@H]2ON21  -6
C=C(Br)CCC.FCC1(S)CO1>>CCC[C@@](C)(Br)S[C@]1(CF)CO1  -21
C=P.[N-]=[N+]=Cc1ccc(F)cc1>>CPC1C=C(F)C=CC1=C=[N+]=[N-]  10
C=P.C=[N+]=[N-]>>C=NN=[PH]=C  -2
C/C(F)=N/N.O=c1ncoo1>>C/C(F)=N/NC1(O)N=COO1  -1
C#CC/C=C/O.CCC#CN1NO1>>C#CC/C=C/O/C(=C/CC)N1NO1  -36
CN=C=CBr.NCc1ncc[nH]1>>CN/C(=C\Br)C1C=NC(CN)=N1  -16
C/N=N/CCN.CC1=C(BS)C1>>C/[N+](=N/CCN)C1(C)C/C1=[BH-]/S  12